[1,5] shift of a group: 10 computed examples (gas phase, no zero-point energy; closed-shell steps only; machine-learned potential)

(barrier, reaction energy; eV)
C=C/C(N)=C(/CBr)OC>>CC/C=C(/N)C(=O)CBr  2.20 ± 0.09  -0.85 ± 0.03
Cc1c(O)cc(F)n1C>>CC1=NC(C)(F)C=C1O  2.31 ± 0.03  -0.22 ± 0.03
C=C1C=COC1(Cl)OC>>COC1(Cl)C/C1=C/C=O  2.34 ± 0.03  1.24 ± 0.03
Cc1c(O)cc(F)n1C>>CC1(C)N=C(F)C=C1O  2.47 ± 0.03  -0.40 ± 0.03
C=N/C=N/C(C)(N=C)C(C)=O>>C=N/C(C)=N\C=N/CC(C)=O  2.70 ± 0.09  -0.49 ± 0.03
CC(O)N=C=C=C=O>>C/C=N\C#CC(=O)O  2.97 ± 0.02  -0.11 ± 0.03
SC=C=C1CCC=C1Cl>>C=C/C(Cl)=C1\C\C1=C\S  3.19 ± 0.09  1.15 ± 0.03
C/C=C(C=O)/C=C/CN>>C=C/C=C(/C=O)C(C)N  3.22 ± 0.03  -0.20 ± 0.03
C=C(F)/C=C(/CC)CCC>>C=C(/C=C(/F)CCC)CC  3.26 ± 0.03  0.03 ± 0.03
O=c1ccoc(C2CC2)c1>>C1=CC2=CC(=CCCO2)O1  4.20 ± 0.09  2.96 ± 0.02